Computed reactions and their energies (electronic energies, gas phase; closed-shell steps only; machine-learned potential)

**CC1=CCNC(C#N)=C1C**
* CC1=C(C)C(C#N)=NCC1, ΔE -0.2 ± 0.7 kcal/mol
* C=C/C(C)=C(/C)C(=N)C#N, ΔE 19.4 ± 0.7 kcal/mol
* CC1=C(C)C(C#N)NC=C1, ΔE 2.0 ± 0.7 kcal/mol
* C=C1C(=C=N)NCC=C1C, ΔE 33.7 ± 0.7 kcal/mol
* CC1=C(C)[C@@H]2CN2[C@H]1C#N, ΔE 20.1 ± 0.7 kcal/mol
* CC1=CCN[C@@]2(C#N)C[C@@H]12, ΔE 17.2 ± 0.7 kcal/mol
* CC1=C(C)C(C)N=C1C#N, ΔE -5.8 ± 0.7 kcal/mol
* C=N/C(C#N)=C(/C)C(=C)C, ΔE 21.3 ± 0.7 kcal/mol

* * *

**C=C1N=CC(Cl)=N1**
* C#C/N=C\C(=N)Cl, ΔE 44.2 ± 0.5 kcal/mol
* C=C1[N+]#CC(Cl)[N-]1, ΔE 76.9 ± 2.1 kcal/mol